Calculated barriers (gas phase, electronic energies; relative to separate molecules; closed-shell steps only)

product, barrier (kcal/mol)

**C=N/C=C/C(N)(O)NC**
C=N/C=C/C(N)=O.CN	35.1 ± 0.6  (loss of methylamine)
C=N/C=C/C(=N)NC.O	38.5 ± 0.6  (loss of water)
C=N/C=C/C(N)=N/C.O	39.7 ± 0.6  (loss of water)
C=N/C=C/C(=N)O.CN	50.5 ± 0.6  (loss of methylamine)
C/N=C/[C@@H]1N[C@@]1(O)NC	93.5 ± 0.6

* * *

**C[C@@H](C=O)[C@H](Cl)SC=O**
C/C(C=O)=C\SC=O.Cl	49.5 ± 0.7  (loss of hydrogen chloride)
CC(C=O)C=S.O=CCl	50.5 ± 0.6
C[C@H](Cl)[C@@H](C=O)SC=O	72.4 ± 0.6
O=CC[C@@H](C=O)[C@@H](S)Cl	81.9 ± 0.7
O=C[C@@H]1C[C@@H](O)S[C@H]1Cl	91.2 ± 0.7

* * *

**C[C@@H]1C[C@@H]2C[C@H]1C=C=C2Br**
C=C=C(Br)[C@H]1C=C[C@H](C)C1	54.1 ± 0.8
C[C@]12C[C@@H]3C[C@H]1[C@H]2C=C3Br	69.3 ± 2.1
C[C@H]1C=C=C=C(Br)[C@@H](C)C1	91.8 ± 2.2

* * *

**C=NCCN1CCC(O)(O)O1**
C=NCCN(O)CCC(=O)O	36.4 ± 0.8
C=NCCN1CCC(=O)O1.O	42.4 ± 0.8  (loss of water)
C=NC/C=N/CCC(O)(O)O	56.1 ± 0.8
C=NC/C=N\CCC(O)(O)O	60.9 ± 0.8
C=NCCN1CC=C(O)O1.O	71.0 ± 0.8  (loss of water)
C=NCCN(CC)OC(=O)O	78.2 ± 0.8

* * *

**C=N/N=C/NC.OC1(F)ONO1**
C=N/N=C/NC.O=C(F)ONO	6.7 ± 0.8

* * *

**CC[C@@](C)(O)[C@@H](C)NN**
CC=N.CCC(C)=O.N	65.9 ± 0.6
C=CC(C)(O)CC.NN	71.5 ± 0.7
C=C(CC)C(C)NN.O	72.6 ± 0.6  (loss of water)
C.CCC(C)(O)/C=N/N	88.1 ± 2.1  (loss of methane)
C.CCC(=O)C(C)NN	88.2 ± 0.7  (loss of methane)

* * *

**C[C@@H]1C=C[C@H](P)N(CS)C1**
CC1C=CC(P)[NH+](C[S-])C1	27.6 ± 0.7  ([1,3] hydrogen shift)
C[C@H]1CN(CS)[C@@H]2C[C@H]1P2	54.3 ± 2.1
C[C@@H]1C[C@@H]2P[C@@H]2N(CS)C1	54.5 ± 0.7
C[C@H]1CN2CS[C@H]1C[C@@H]2P	58.1 ± 2.1
CC1=C[CH-]C(P)[NH+](CS)C1	69.2 ± 0.7  (hydrogen shift)

* * *

**ClC1C=CO1.NC1=NS1**
NC1=NS[C@@H]2O[C@H](Cl)[C@H]12	18.6 ± 0.6
N[C@@H]1SN1[C@H]1C=C(Cl)O1	42.8 ± 0.7  (addition)